Addition, calculated (gas phase, electronic energies; relative to separate molecules; closed-shell steps only; machine-learned potential, ±0.7 kcal/mol)

(barrier, reaction energy; kcal/mol)
C#[N+][O-].CC(=O)C[SiH2]Cl → C=NO[SiH](Cl)CC(C)=O: 20.0, -62.2
C=C/C=C/OC.CC#C[SiH2]Cl → CC#C[Si@H](Cl)[C@@H](/C=C\C)OC: 32.1, -23.0
CC(=O)O.NC[SiH2]Cl → C[C@H](O)O[Si@@H](Cl)CN: 33.5, -29.8
B.Cl[SiH2]Cc1ccccc1 → B[C@@H]1C=C[C@@H](C[SiH2]Cl)C=C1: 37.6, 5.1
C=CC(=C)OC.NC[SiH2]Cl → C/C=C(/C[SiH](Cl)CN)OC: 47.7, -30.3
Oc1ccccc1.[SiH3]Cl → OC1=CCC([SiH2]Cl)C=C1: 57.7, 3.4